[R]CC(=O)O with hydrogen cyanide (addition): calculated barriers against R (gas phase, electronic energies; relative to separate molecules; lowest routes found; ±2 kJ/mol)

R = formyl: C#N.O=CCC(=O)O → N=COC(=O)CC=O

| R | barrier relative to R = H (kJ/mol) | reaction energy (kJ/mol) |
|---|---|---|
| carboxymethyl | -4 | -23 |
| 2-oxopropyl | 15 | -14 |
| methylthio | 1 | -14 |
| bromo | 0 | -14 |
| dimethylamino | 9 | -9 |
| formyl | 2 | -7 |
| trifluoromethoxy | 0 | -12 |
| ethyl | 1 | -17 |
| methoxymethyl | -1 | -16 |
| H | 0 | -17 |
| fluoromethyl | 0 | -13 |
(R = H: 96 kJ/mol)